Calculated reaction energies (gas phase, electronic energies; ±0.012 eV)

O=C=CC1=C[CH2:1][CH2:2]1>>O=C=CC(C=[CH2:1])=[CH2:2]
broken C1–C2
ΔE = -0.32 eV

O=[C:1]=CC1=[CH:2]CC1>>O=[C:1]1C=C2CC[CH:2]21
formed C1–C2
ΔE = 1.02 eV

O=[C:1]=CC1=[CH:2]C[CH2:3]1>>O=[CH:1]/C=C1/[C@@H:2]2C[C@H:3]12
broken C3–H4; formed C1–H4, C2–C3
ΔE = 0.95 eV

O=[C:1]=C[C:2]1=CC[CH2:3]1>>O=[C:1]1C=[C:2]=CC[CH2:3]1
broken C2–C3; formed C1–C3
ΔE = 0.45 eV

O=[C:1]=CC1=C[CH2:2]C1>>O=[CH:1]/C=C1/C=[CH:2]C1
broken C2–H3; formed C1–H3
ΔE = 0.01 eV

C(=[O:1])=[CH:2]C1=CCC1>>C([OH:1])#[C:2]C1=CCC1
broken C2–H3; formed O1–H3
ΔE = 1.36 eV